Substituent effects on [R]CC(=O)C(=O)CC#N, computed (gas phase, no zero-point energy; lowest routes found; machine-learned potential, ±0.03 eV)

R = mercapto: N#CCC(=O)C(=O)CS → N#C/C=C1/OC1(O)CS

| R | barrier (eV) | reaction energy (eV) |
|---|---|---|
| H | 2.01 | +1.30 |
| amino | 2.04 | +1.16 |
| trifluoromethoxy | 2.14 | +1.30 |
| 2-oxopropyl | 2.15 | +1.27 |
| mercapto | 2.16 | +1.34 |